Calculated start, saddle point and product (gas phase, electronic energies; ±0.5 kcal/mol)

CNC1=CCOC1 → C=C/C(C[O-])=[NH+]/C (ring opening)

Start (Å)
C 0.3 -2.0 1.2
N 0.9 -1.1 0.2
C 0.3 0.0 -0.1
C 0.8 1.2 -0.5
C -0.3 2.1 -1.0
O -1.5 1.4 -0.8
C -1.2 0.0 -0.4
H -0.7 -2.3 0.8
H 0.0 -1.5 2.2
H 0.9 -2.9 1.4
H 1.9 -1.0 0.5
H 1.9 1.5 -0.4
H -0.3 3.1 -0.4
H -0.1 2.4 -2.0
H -1.8 -0.2 0.5
H -1.4 -0.7 -1.2

Saddle point (Å), 50.8 kcal/mol above the start
C 0.2 -2.1 0.9
N 0.9 -1.0 0.3
C 0.2 0.1 -0.1
C 0.8 1.4 -0.3
C 0.2 2.3 -1.1
O -1.8 1.2 -0.7
C -1.3 0.1 -0.1
H -0.6 -2.5 0.3
H -0.2 -1.9 1.9
H 1.0 -2.9 1.0
H 1.9 -1.0 0.3
H 1.7 1.6 0.3
H 0.4 3.4 -0.9
H -0.4 2.1 -1.9
H -1.7 -0.1 0.9
H -1.6 -0.8 -0.7

Product (Å), 44.1 kcal/mol from the start
C 0.2 -2.1 0.9
N 0.8 -0.8 0.5
C 0.1 0.2 -0.1
C 0.9 1.3 -0.4
C 0.3 2.4 -1.0
O -2.0 1.0 -0.8
C -1.4 0.0 -0.3
H -0.3 -2.5 0.1
H -0.6 -1.9 1.7
H 1.0 -2.7 1.3
H 1.8 -0.7 0.6
H 2.0 1.3 -0.2
H 0.9 3.3 -1.2
H -0.8 2.4 -1.1
H -1.7 -0.3 0.7
H -1.4 -0.9 -0.9

Bond lengths, start to saddle to product (Å; atoms in order): C5–O6 1.43, 2.29, 2.74